Isomers by computed energy, kcal/mol (electronic energies, gas phase; best shapes found; machine-learned potential, ±0.5 kcal/mol)

NC1CC=CC1=O  0
NC1C=CC=C1O  13
C/C=C\C(=O)C=N  17
O=C1[C@@H]2CC[C@H]1N2  24
O[C@@]12C=CC[C@@H]1N2  26
N=CC/C=C\[C]O  71

C/C=C(\C)N(C)C(N)=O  0
C/C=C(\C)N(C)C(=N)O  16
[CH2-]/C(=C\C)[NH+](C)C(=N)O  82

S=C1CCSC=N1  0
C=CC(=S)NC=S  5
SC1=CCSC=N1  6
C=CSCN=C=S  11
C1N=C2SC2CS1  24
[C-]#[N+]C(=S)CCS  28

C=NCC(CO)C(=O)S  0
CN1CC(C(=O)S)CO1  26
CN1CC(C(O)=S)CO1  28
CN1C/C(=C(\O)S)CO1  42

CC(F)(/C=C/Cl)CBr  0
F[C@]1(CBr)C[C@H](Cl)C1  0
FC[C@@]1(CBr)C[C@H]1Cl  11

CC(=O)/C(N)=C(/F)C#N  0
CC1(F)OC(C#N)=C1N  24
CC1=C(N)C(F)(C#N)O1  30
CC(=C=N)OC(F)=C=N  73